Calculated relative energies of isomers, kJ/mol (gas phase, no zero-point energy; best shapes found)

isomer,energy
C=C1CC=N[Si@H](N)[C@@H]1C,0
C=C1C[C@H]2N[SiH2][C@]1(C)N2,119 ± 3
C=C1CC=N[SiH2]C1(C)N,138 ± 3
C[C@]12CC=N[SiH2][C@@]1(C)N2,168 ± 3
[C-]#[N+][SiH2]C(C)(N)C(=C)C,170 ± 3
C=CC/C=N\[SiH2]C(C)=N,210 ± 3

isomer,energy
CC1=CC(=S)C=C1,0
C=C1C=CC(S)=C1,8 ± 9
CC1=C=C(S)C=C1,281 ± 9

isomer,energy
COC1(F)CCO[SiH2]1,0
C=CC(F)(OC)[SiH2]O,20 ± 2
COC/C=C(\F)[SiH2]O,35 ± 2

isomer,energy
N#CCON=O,0
O=N/N=C1/CO1,128 ± 2
O=NOC1=NC1,150 ± 2